Calculated reactions, lowest barriers found (electronic energies, gas phase; products apart; from a machine-learned potential)

From C=C1C(=S)C(C)(Cl)N=C1C

| product | reaction energy (kcal/mol) | barrier (kcal/mol) | kind |
|---|---|---|---|
| CC1=NC(C)=C(CCl)C1=S | 0.4 ± 0.7 | 46.0 ± 0.7 | [1,5] shift of a group |
| CC(/N=C(\C)Cl)=C1\CC1=S | 44.2 ± 0.7 | 68.4 ± 2.1 | [1,5] shift of a group |
| C=C1NC(C)(Cl)C(=S)C1=C | 5.4 ± 0.7 | 72.6 ± 0.7 | [1,3] hydrogen shift |
| C=C(Cl)/N=C(/C)C(C)=C=S | 30.1 ± 0.7 | 82.8 ± 0.7 |  |

---

From O=C1CCC=CC1Cl

| product | reaction energy (kcal/mol) | barrier (kcal/mol) | kind |
|---|---|---|---|
| Cl.O=C1C=CC=CC1 | 9.6 ± 0.6 | 40.5 ± 0.6 | loss of hydrogen chloride |
| OC1=CCC=CC1Cl | 5.9 ± 0.6 | 70.1 ± 0.6 | [1,3] hydrogen shift |
| OC1=C(Cl)C=CCC1 | 3.7 ± 0.6 | 70.4 ± 0.6 | [1,3] hydrogen shift |
| O[C@@]12CC=C[C@@H]1[C@@H]2Cl | 24.8 ± 0.6 | 77.0 ± 0.6 |  |
| C=C[C@@H]1OC(=C)[C@@H]1Cl | 40.6 ± 0.6 | 77.3 ± 0.6 | [3,3] sigmatropic shift |
| C=C/C=C\C(Cl)C=O | 25.0 ± 0.6 | 80.1 ± 0.6 |  |
| O=C=CC/C=C\CCl | 26.3 ± 0.6 | 92.4 ± 0.6 |  |